Computed activation energies (gas phase, no zero-point energy; closed-shell steps only; machine-learned potential, ±0.6 kcal/mol)

{"reactant": "C/C=C1/[C@@H](N)[C@]1(S)OC", "reactions_kcal_mol": [{"product": "C/C=C(/[CH-][NH3+])C(=S)OC", "barrier": 29.1}]}


{"reactant": "O=C=C(CCl)C1=CC1", "reactions_kcal_mol": [{"product": "O=CC(CCl)=C1C=C1", "barrier": 52.4, "type": "[1,5] hydrogen shift"}]}


{"reactant": "ClC1=C2SC2C1", "reactions_kcal_mol": [{"product": "S=C1[C@@H]2C[C@@]12Cl", "barrier": 7.5, "type": "[1,3] shift of a group"}, {"product": "C=C(Cl)C1=CS1", "barrier": 30.2, "type": "ring opening"}]}


{"reactant": "CC(C)[C@@H](S)[C@H](C)N", "reactions_kcal_mol": [{"product": "C/C=C(\\S)C(C)C.N", "barrier": 67.0, "type": "loss of ammonia"}, {"product": "CC(C)=CC(C)N.S", "barrier": 71.2, "type": "loss of hydrogen sulfide"}, {"product": "CC(C)C(=S)C(C)N.[H][H]", "barrier": 76.8, "type": "loss of hydrogen"}, {"product": "CC(N)C=S.CCC", "barrier": 79.0}]}


{"reactant": "O=C1CO[C@@H](F)C[C@@H]1O", "reactions_kcal_mol": [{"product": "O[C@@]12CO[C@@H](F)C[C@@H]1O2", "barrier": 57.4}, {"product": "F.O=C1COC=CC1O", "barrier": 58.9, "type": "loss of hydrogen fluoride"}, {"product": "C=C(O)C(O)CC(=O)F", "barrier": 83.3}, {"product": "O=C(CO)C(O)/C=C/F", "barrier": 84.3}]}


{"reactant": "C=C[C@@](S)(Br)[C@@H](O)CC(C)C", "reactions_kcal_mol": [{"product": "Br.C=CC(=S)C(O)CC(C)C", "barrier": 36.7, "type": "loss of hydrogen bromide"}, {"product": "C/C=C(/S)Br.CC(C)CC=O", "barrier": 48.2}, {"product": "CC(C)C[C@H](O)[C@@]1(Br)S[C@@H]1C", "barrier": 51.3}, {"product": "C=CC(S)(Br)/C=C/C(C)C.O", "barrier": 74.6, "type": "loss of water"}, {"product": "CC(C)C[C@@H]1OCC[C@@]1(S)Br", "barrier": 74.8}]}